Calculated reaction path (gas phase, electronic energies; ±0.03 eV)

COP(=O)(CC(F)(F)F)OC → COP(O)(=CC(F)(F)F)OC ([1,3] hydrogen shift)

Start (Å)
C 1.02 0.97 0.96
P 0.34 -0.57 0.30
O 1.32 -1.65 0.29
O -0.93 -0.74 1.20
C -1.78 -1.88 0.97
O -0.29 -0.25 -1.11
C 0.50 -0.40 -2.31
C 0.36 2.25 0.54
F -0.95 2.26 0.77
F 0.55 2.50 -0.77
F 0.89 3.29 1.21
H 0.98 0.90 2.04
H 2.07 1.02 0.66
H -2.28 -1.78 0.01
H -2.51 -1.88 1.77
H -1.19 -2.80 1.00
H -0.20 -0.55 -3.12
H 1.16 -1.26 -2.21
H 1.07 0.51 -2.48

Saddle point (Å), 2.57 eV above the start
C 0.78 1.12 1.01
P 0.06 -0.30 0.37
O 1.34 -1.14 0.39
O -1.10 -0.90 1.23
C -1.54 -2.25 0.97
O -0.56 -0.21 -1.07
C 0.26 -0.26 -2.25
C 0.56 2.47 0.44
F -0.68 2.96 0.65
F 0.74 2.50 -0.89
F 1.41 3.36 0.97
H 0.75 1.13 2.10
H 1.77 -0.04 0.68
H -2.03 -2.29 0.00
H -2.25 -2.49 1.76
H -0.70 -2.93 1.00
H -0.42 -0.44 -3.08
H 0.98 -1.07 -2.17
H 0.77 0.69 -2.39

Product (Å), 1.55 eV from the start
C 0.54 1.18 0.99
P 0.08 -0.30 0.46
O 1.16 -1.38 0.93
O -1.24 -0.96 0.98
C -1.67 -2.26 0.53
O -0.13 -0.43 -1.09
C 0.88 0.01 -2.01
C -0.01 2.45 0.51
F -0.81 3.08 1.41
F -0.74 2.31 -0.61
F 0.95 3.35 0.22
H 1.05 1.22 1.94
H 2.05 -1.01 0.92
H -1.90 -2.22 -0.53
H -2.56 -2.50 1.10
H -0.89 -2.99 0.72
H 0.40 0.08 -2.98
H 1.68 -0.72 -2.05
H 1.27 0.98 -1.71

Bond lengths, start to saddle to product (Å; atoms in order): C1–H13 1.09, 1.56, 2.66; O3–H13 2.79, 1.23, 0.96


C=C=C[C@]12C[C@@]1(F)S2 → C=C=CC(=S)C(=C)F

Start (Å)
C -1.29 2.01 -1.22
C -1.15 0.80 -0.76
C -1.00 -0.42 -0.30
C 0.05 -0.76 0.65
C 1.44 -0.21 0.89
C 1.19 -1.65 0.64
F 1.70 -2.43 -0.31
S 0.04 -2.11 1.91
H -0.76 2.34 -2.10
H -1.95 2.72 -0.73
H -1.66 -1.22 -0.62
H 1.83 0.34 0.04
H 1.74 0.14 1.87

Saddle point (Å), 1.09 eV above the start
C -1.02 1.52 -1.83
C -1.17 0.51 -1.01
C -1.31 -0.44 -0.10
C -0.21 -1.05 0.58
C 1.55 0.05 1.29
C 1.18 -1.19 0.68
F 1.98 -1.79 -0.23
S 0.10 -2.24 1.80
H -0.86 1.36 -2.88
H -1.05 2.54 -1.46
H -2.30 -0.80 0.14
H 1.96 0.83 0.66
H 1.32 0.23 2.33

Product (Å), -1.43 eV from the start
C -1.28 1.08 -2.03
C -1.25 0.19 -1.09
C -1.27 -0.71 -0.13
C -0.19 -0.92 0.84
C 2.02 0.08 1.48
C 1.14 -0.32 0.57
F 1.43 -0.18 -0.74
S -0.46 -1.78 2.20
H -0.93 0.85 -3.03
H -1.63 2.09 -1.83
H -2.15 -1.31 0.03
H 2.96 0.51 1.17
H 1.79 -0.03 2.53

Changing bonds at start, saddle and product (Å; atoms numbered as listed): C4–C5 1.52, 2.20, 2.51; C6–S8 1.78, 1.88, 2.71